Computed reactions, easiest found (gas phase, no zero-point energy; products apart; closed-shell steps only; ±3 kJ/mol)

Reactions of CO[C@@H](C)[C@@H]1NO[C@H]1C

| product | barrier (kJ/mol) | reaction energy (kJ/mol) |
|---|---|---|
| C=C[C@@H](NO)[C@H](C)OC | 265 | -11 |
| CO[C@@H](C)C(=N)[C@H](C)O | 373 | -213 |
| CO[C@@H](C)[C-]1N[OH+][C@H]1C | 374 | 372 |

---

Reactions of CNSN=S

| product | barrier (kJ/mol) | reaction energy (kJ/mol) |
|---|---|---|
| C=N.S=NS | 148 | 96 |